Calculated reaction energies (gas phase, no zero-point energy; reactants and products apart; closed-shell steps only; ±3 kJ/mol)

reaction, reaction energy (kJ/mol)
C=C(C)C1C[O+]1[BH2-]C >> C=C(C)CCOBC  -267
C=C(C)C1C[O+]1[BH2-]C >> C=C(C)C(C)OBC  -273
C=C(C)C1C[O+]1[BH2-]C >> C=CC(=C)C.CBO  -221
C=C(C)C1C[O+]1[BH2-]C >> BOC(CC)C(=C)C  -223
COCl.NS/C(N)=C/O >> CO[C@](N)(SN)[C@@H](O)Cl  -244
CC/C=C/[C@H]1C[C@@]1(C)Cl >> C=C(Cl)C/C=C/CCC  -18
CC/C=C/[C@H]1C[C@@]1(C)Cl >> CCC=C=CC(C)(C)Cl  9
CC/C=C/[C@H]1C[C@@]1(C)Cl >> C=C1CC1/C=C/CC.Cl  132
CC/C=C/[C@H]1C[C@@]1(C)Cl >> C=C(Cl)CC/C=C/CC  -20
CC/C=C/[C@H]1C[C@@]1(C)Cl >> CC/C=C/C1C=C1C.Cl  169
CN[C@]1(CF)C[SiH2][C@@H]1F >> CN/C(=C/C[SiH2]F)CF  -224
CN[C@]1(CF)C[SiH2][C@@H]1F >> C=C(CF)C(F)[SiH2]NC  -66
CN[C@]1(CF)C[SiH2][C@@H]1F >> C/N=C1/C[SiH2]C1F.CF  98